Computed reactions and their energies (electronic energies, gas phase; products apart; machine-learned potential, ±0.7 kcal/mol)

reaction, reaction energy (kcal/mol)
C[C@@H]1C[C@@](C)(N)CB[C@H]1F -> CC1CC2(C)C[BH-]([NH2+]2)C1F | -13.1
C[C@@H]1C[C@@](C)(N)CB[C@H]1F -> CC1=C[C@@H](C)[C@H](F)BC1.N | 13.3
C[C@@H]1C[C@@](C)(N)CB[C@H]1F -> C/C=C/C(C)(N)CBCF | 21.1